Calculated reactions and barriers (electronic energies, gas phase; reactants and products apart)

reactant: FC(/N=C\[OH:1])=[C:2](\F)Br
product: F/C(=N/C=[O:1])[CH:2](F)Br
bonds: broken O1-H3; formed C2-H3
reaction energy: -10.5 ± 0.6 kcal/mol
barrier: 25.2 ± 0.6 kcal/mol

reactant: F/C(Br)=[C:2](/N=C\[OH:1])[F:3]
product: FC(Br)=[C:2]=NC=[O:1].[FH:3]
bonds: broken O1-H4, C2-F3; formed F3-H4
reaction energy: +27.4 ± 0.6 kcal/mol
barrier: 34.8 ± 0.6 kcal/mol

reactant: O/[CH:1]=N\C(F)=[C:2](\F)Br
product: O[C@@H:1]1N=C(F)[C@@:2]1(F)Br
bonds: formed C1-C2
reaction energy: +4.3 ± 0.6 kcal/mol
barrier: 48.3 ± 0.6 kcal/mol

reactant: F[C:3](/[N:2]=C\[OH:1])=[C:4](\F)Br
product: F[C@H:3]1[N:2](C=[O:1])[C@@:4]1(F)Br
bonds: broken O1-H5; formed N2-C4, C3-H5
reaction energy: +7.7 ± 0.6 kcal/mol
barrier: 59.3 ± 2.1 kcal/mol

---

reactant: N/C=C/[CH:1]=C\[OH:2].O/[CH:3]=[CH:4]/CS
product: N/C=C/[C@H:1](C=[O:2])[C@@H:3](O)[CH2:4]CS
bonds: broken O2-H5; formed C1-C3, H5-C4
reaction energy: -28.2 ± 0.8 kcal/mol
barrier: 26.3 ± 0.8 kcal/mol

reactant: N/C=C/[CH:1]=[CH:2]\O.SC/[CH:4]=C/[OH:3]
product: N/C=C/[CH2:1][C@H:2](O)[C@H:4](C=[O:3])CS
bonds: broken O3-H5; formed C1-H5, C2-C4
reaction energy: -26.2 ± 0.8 kcal/mol
barrier: 30.6 ± 0.8 kcal/mol

reactant: O/C=C\[CH:2]=C\[NH2:1].O/[CH:3]=[CH:4]/CS
product: O/C=C\[C@H:2](C=[NH:1])[C@@H:3](O)[CH2:4]CS
bonds: broken N1-H5; formed C2-C3, H5-C4
reaction energy: -23.4 ± 0.8 kcal/mol
barrier: 36.2 ± 0.8 kcal/mol

reactant: N/C=C/[CH:1]=[CH:2]\O.SC/C=C/[OH:3]
product: N/C=C/[CH2:1][CH:2](O)[O:3]/C=C/CS
bonds: broken O3-H4; formed C1-H4, C2-O3
reaction energy: -15.8 ± 0.8 kcal/mol
barrier: 45.9 ± 0.8 kcal/mol

---

reactant: O=C=[C:1]=C(CO)[S:2][CH2:3][OH:4]
product: O=C=[CH:1]C(CO)=[S:2].[CH2:3]=[O:4]
bonds: broken S2-C3, O4-H5; formed C1-H5
reaction energy: -1.9 ± 0.7 kcal/mol
barrier: 34.0 ± 0.6 kcal/mol

reactant: O=C=C=C(CO)[S:1][CH2:2][OH:3]
product: O=C=C=C(CO)[SH:1].[CH2:2]=[O:3]
bonds: broken S1-C2, O3-H4; formed S1-H4
reaction energy: +17.6 ± 0.6 kcal/mol
barrier: 55.4 ± 0.6 kcal/mol

reactant: OCSC(=C=[C:2]=[O:1])C[OH:3]
product: OCSC1=C=[C:2]([OH:1])[O:3]C1
bonds: broken O3-H4; formed O1-H4, C2-O3
reaction energy: +6.6 ± 0.6 kcal/mol
barrier: 64.9 ± 0.6 kcal/mol

---

reactant: C[BH-]1C2(C)[S+:1]1[CH:2]2O
product: C[BH-]1C(C)([CH:2]=[OH+])[S:1]1
bonds: broken S1-C2
reaction energy: -2.7 ± 0.5 kcal/mol
barrier: 12.0 ± 0.5 kcal/mol

reactant: C[BH-:1]1[C:2]2(C)C(O)[S+:3]12
product: C[B:1]1[C@H:2](C)[C@@H](O)[S:3]1
bonds: broken B1-H4, C2-S3; formed C2-H4
reaction energy: -21.3 ± 0.5 kcal/mol
barrier: 38.2 ± 0.5 kcal/mol

reactant: C[BH-]1[C:1]2([CH3:2])[S+:3]1[CH:4]2O
product: C[BH-]1[C:1]([CH:4](O)[CH3:2])=[S+:3]1
bonds: broken C1-C2, S3-C4; formed C2-C4
reaction energy: +11.1 ± 0.5 kcal/mol
barrier: 44.7 ± 0.5 kcal/mol

reactant: C[BH-:1]1[C:2]2([CH3:3])C(O)[S+:4]12
product: C[BH:1][C:2](C(O)[SH:4])=[CH2:3]
bonds: broken B1-S4, C2-S4, C3-H5; formed S4-H5
reaction energy: +12.7 ± 0.5 kcal/mol
barrier: 58.2 ± 0.5 kcal/mol